[1,3] hydrogen shift: 6 computed examples (gas phase, electronic energies; closed-shell steps only; machine-learned potential, ±3 kJ/mol)

barrier, reaction energy in kJ/mol
- N#Cc1ccc(NC(=O)O)cc1 → N#Cc1ccc(N=C(O)O)cc1: 210, 78
- COc1ccc(NC(=O)O)cc1 → COc1ccc(N=C(O)O)cc1: 212, 75
- BCC/C(C)=C(/O)Br → BCCC(C)C(=O)Br: 260, -80
- CC(O)C/C(F)=C\O → C[C@@H](O)C[C@H](F)C=O: 284, -26
- CS(=O)(=O)N(CCl)C(=O)O → C=S(=O)(O)N(CCl)C(=O)O: 292, 206
- C=C(C)N(C)C(=O)O → C=C([CH2-])[NH+](C)C(=O)O: 358, 310